Calculated relative energies of isomers, kJ/mol (gas phase, no zero-point energy; best shapes found)

CCCC1SNC=C(F)C1=O  0
O[C@]12CCC[C@@H]1SNC=C2F  2 ± 3
F[C@]12CNS[C@H]3CCC[C@@]31O2  23 ± 3

C=NC(C)C1CNC1  0
CC1C2CN(C2)N1C  78 ± 2
CC1C2[CH-]N(C2)[NH+]1C  340 ± 2

C=C=NC#CCCC(C)=O  0
CC1CC=C2C[C]N=C2O1  19 ± 9
C=C=NC(O)=C=CCC=C  51 ± 3
C=C=NC1=C=CCC(C)O1  82 ± 3

C[C@H]1CC[C@](C)([SiH3])[C@@H]1C#N  0
C/C=C(\C#N)C(C)([SiH3])CC  53 ± 3
CC[C@]1(C#N)[SiH2][C@]1(C)CC  94 ± 3
C=CC(=C=N)C(C)([SiH3])CC  179 ± 3

F[C@H]1CCC[C@H]2O[C@@H]12  0
C=CCCC(=O)CF  1 ± 2
C=C/C=C/C(O)CF  35 ± 2
C=C/C=C\C(O)CF  46 ± 2
C=CCC(O)/C=C/F  56 ± 2
C=C[C@H]1CO[C@H]1CF  97 ± 2
C=CC[C@H]1O[C@H]1CF  105 ± 2

CC(=O)OCN=C=NN  0
COC(=O)CN=C=NN  19 ± 3
CC1([O-])CN=C(N=[NH2+])O1  193 ± 9
CC1(CN=C=NN)OO1  327 ± 3
C=C(CN=C=NN)OO  353 ± 3

COC(=O)CC(=O)O  0
COCC(=O)C(=O)O  119 ± 1
CO[C@H]1O[C@H]1C(=O)O  188 ± 1

C/C(Cl)=C\SC(=O)F  0
O=C(F)C(C=S)CCl  20 ± 2
CC(Cl)(C=S)C(=O)F  24 ± 2

CC[C@H]1C[C@H]1C=O  0
CCC1=CC(O)C1  47 ± 1
CC[C@H]1C[C@@H]2O[C@H]12  102 ± 1

O=C(O)C(=O)CCCO  0
O=C(O)C(O)/C=C\CO  53 ± 2
O=C(O)[C@H]1O[C@H]1CCO  97 ± 2
OCCC1OC1=C(O)O  253 ± 2